Calculated relative energies of isomers, kJ/mol (gas phase, electronic energies; best shapes found; from a machine-learned potential, ±3 kJ/mol)

isomer,energy
CC(=O)SC1NCC1=O,0
CC(=O)SCN1CC1=O,55
CC(=O)S[C@@H]1N2C[C@@]12O,134

isomer,energy
CC/C(=C/C(C)=O)CBr,0
C/C=C(\C=C(\C)O)CBr,31
CCC(/C=C(/C)O)=C/Br,36
C/C(O)=C/C1(CBr)CC1,66
CC[C@@H](CBr)[C@H]1CC1=O,115